Computed reactions, easiest found (electronic energies, gas phase; reactants and products apart; closed-shell steps only; machine-learned potential)

{"reactant": "CCCC(C)(C#N)OC", "reactions_kcal_mol": [{"product": "C=O.CCCC(C)=C=N", "reaction_energy": 36.5, "barrier": 61.0, "error": 0.7, "type": "loss of formaldehyde"}, {"product": "CC/C=C(\\C)C#N.CO", "reaction_energy": 14.5, "barrier": 71.2, "error": 0.6, "type": "loss of methanol"}, {"product": "C=CC.COC(C)=C=N", "reaction_energy": 54.4, "barrier": 74.0, "error": 0.6, "type": "loss of propene"}, {"product": "COC1(C)CCCC1=N", "reaction_energy": -0.7, "barrier": 94.2, "error": 0.6}]}

{"reactant": "C=CCC(=S)CC=C", "reactions_kcal_mol": [{"product": "CC1CC=CC(=S)C1", "reaction_energy": -30.2, "barrier": 49.2, "error": 0.6}, {"product": "C=CCC1C=CCS1", "reaction_energy": -15.8, "barrier": 49.2, "error": 0.6}, {"product": "C=CC[C@@]12C[C@@H]1CS2", "reaction_energy": 9.2, "barrier": 49.9, "error": 2.1}, {"product": "C=C/C=C(/S)CC=C", "reaction_energy": -1.7, "barrier": 56.1, "error": 0.6, "type": "[1,3] hydrogen shift"}, {"product": "C=CCC1=CCCS1", "reaction_energy": -17.9, "barrier": 58.5, "error": 0.7}, {"product": "C#C.C=CCC(=C)S", "reaction_energy": 41.7, "barrier": 65.9, "error": 0.6, "type": "loss of acetylene"}]}

{"reactant": "C=CC(F)(CC)CN", "reactions_kcal_mol": [{"product": "C/C=C(\\F)CC.C=N", "reaction_energy": 22.3, "barrier": 52.8, "error": 0.6}, {"product": "C/C=C(/F)CC.C=N", "reaction_energy": 23.7, "barrier": 56.8, "error": 0.6}, {"product": "C/C=C(\\F)CN.C=C", "reaction_energy": 27.0, "barrier": 63.3, "error": 0.6, "type": "loss of ethylene"}, {"product": "C=CC(N)(CC)CF", "reaction_energy": 3.4, "barrier": 66.3, "error": 0.6}, {"product": "C=C=C(CC)CN.F", "reaction_energy": 27.4, "barrier": 70.9, "error": 0.6, "type": "loss of hydrogen fluoride"}, {"product": "CC[C@@]1(F)CN[C@@H]1C", "reaction_energy": 6.2, "barrier": 76.1, "error": 0.6}]}

{"reactant": "C=NC[SiH2]N.O=CN=O", "reactions_kcal_mol": [{"product": "C=NC[SiH](N)O/C=N\\O", "reaction_energy": -74.1, "barrier": 20.4, "error": 2.1, "type": "addition"}, {"product": "C=NCC(N=O)O[SiH2]N", "reaction_energy": -47.1, "barrier": 26.8, "error": 2.1}]}

{"reactant": "CN1SCC=CC1CBr", "reactions_kcal_mol": [{"product": "CNC(/C=C\\C=S)CBr", "reaction_energy": 11.0, "barrier": 57.5, "error": 0.7}, {"product": "Br.C=C1C=CCSN1C", "reaction_energy": 15.2, "barrier": 60.5, "error": 0.7, "type": "loss of hydrogen bromide"}, {"product": "C/N=C(/C=C\\CS)CBr", "reaction_energy": 6.0, "barrier": 69.8, "error": 0.7}, {"product": "C=C/C=C\\CBr.CN=S", "reaction_energy": 47.6, "barrier": 71.4, "error": 2.1, "type": "retro-[4+2] cycloaddition"}, {"product": "CNSC/C=C\\C=C/Br", "reaction_energy": 13.8, "barrier": 74.2, "error": 0.6}]}

{"reactant": "CCC1(CF)CC1", "reactions_kcal_mol": [{"product": "C/C=C(/CC)CF", "reaction_energy": -4.9, "barrier": 69.5, "error": 2.1}, {"product": "CC[C@]12C[C@H]1C2.F", "reaction_energy": 30.3, "barrier": 69.6, "error": 0.5, "type": "loss of hydrogen fluoride"}, {"product": "C=CC(CC)CF", "reaction_energy": -2.5, "barrier": 70.6, "error": 0.5}, {"product": "CCC(=CF)CC", "reaction_energy": -6.1, "barrier": 73.8, "error": 2.1}, {"product": "CCC1(F)CCC1", "reaction_energy": -7.4, "barrier": 74.3, "error": 0.5}, {"product": "C=C(CC)CCF", "reaction_energy": -5.1, "barrier": 75.4, "error": 0.6}]}

{"reactant": "C/C=N/C1CS1.C/C=N/N=C/C", "reactions_kcal_mol": [{"product": "C/C=N/N(CC)C(C)/N=C1\\CS1", "reaction_energy": -1.9, "barrier": 44.3, "error": 0.8, "type": "addition"}, {"product": "C/C=N/N[C@@H](C)[C@H](C)/N=C1\\CS1", "reaction_energy": -6.3, "barrier": 44.7, "error": 0.8, "type": "addition"}]}

{"reactant": "CC(C)(C)C(N)CCF", "reactions_kcal_mol": [{"product": "C=CC(N)C(C)(C)C.F", "reaction_energy": 13.1, "barrier": 62.7, "error": 0.6, "type": "loss of hydrogen fluoride"}, {"product": "CC(C)(C)/C=C/CF.N", "reaction_energy": 14.8, "barrier": 65.5, "error": 0.6, "type": "loss of ammonia"}, {"product": "CC(C)C.N=CCCF", "reaction_energy": 18.5, "barrier": 99.7, "error": 0.6}, {"product": "CC(C)(C)C=N.CCF", "reaction_energy": 16.2, "barrier": 102.2, "error": 0.6}, {"product": "CC(C)C.N/C=C/CF", "reaction_energy": 19.6, "barrier": 104.6, "error": 0.6}, {"product": "CCCC(N)C(C)(C)F", "reaction_energy": -5.3, "barrier": 145.4, "error": 2.1}]}